Loss of acetone: 5 computed examples (gas phase, electronic energies; products apart; closed-shell steps only; machine-learned potential, ±3 kJ/mol)

(reaction energy, barrier; kJ/mol)
C=C(C)O/C(=C/OC)OC | CC(C)=O.COC#COC | 149 | 301
C=CSC(C)(C)OCNS | CC(C)=O.S=CCCNS | 10 | 210
C=C(OCCl)C(C)(C)O | C=COCCl.CC(C)=O | 59 | 383
CC(C)(OCO)SC#N | CC(C)=O.OCN=C=S | 8 | 174
C=C(C)OC(C)(O)CC | CC(C)=O.CCC(C)=O | -21 | 116